Calculated reactions (gas phase, no zero-point energy; closed-shell steps only)

Reactant: CC/N=C(/N)[SiH2]C(C)F
Product: CCNC(=N)[SiH2]C(C)F
Barrier: 45.6 ± 0.6 kcal/mol


Reactant: NNCC(O)OC(O)=S
Product: NNCC=O.O=C(O)S
Barrier: 19.3 ± 0.6 kcal/mol

Reactant: NNCC(O)OC(O)=S
Product: NNCC=O.O.O=C=S
Barrier: 36.1 ± 0.6 kcal/mol

Reactant: NNCC(O)OC(O)=S
Product: NN/C=C/O.O=C(O)S
Barrier: 40.9 ± 0.6 kcal/mol

Reactant: NNCC(O)OC(O)=S
Product: NNCC(O)O.O=C=S
Barrier: 44.6 ± 0.6 kcal/mol

Reactant: NNCC(O)OC(O)=S
Product: N.N=CC(O)OC(O)=S
Barrier: 68.8 ± 0.6 kcal/mol


Reactant: CC(C)=C=N/C=C(/C)P
Product: CC(C)=C1N=CC(C)P1
Barrier: 46.2 ± 0.7 kcal/mol


Reactant: CSC(C)O/N=C\N
Product: C=CO/N=C\N.CS
Barrier: 63.1 ± 0.6 kcal/mol

Reactant: CSC(C)O/N=C\N
Product: C=CSC.NCN=O
Barrier: 64.1 ± 0.6 kcal/mol

Reactant: CSC(C)O/N=C\N
Product: C=CSC.N/C=N\O
Barrier: 65.8 ± 0.6 kcal/mol


Reactant: C=C(CC=C=NC)N=O
Product: C[N+]1=C=CC/C(=N\[O-])C1
Barrier: 31.6 ± 0.7 kcal/mol


Reactant: C[SiH2]C(C)(C)CO
Product: C=C(C)C.C[SiH2]O
Barrier: 40.4 ± 0.5 kcal/mol

Reactant: C[SiH2]C(C)(C)CO
Product: C[SiH2]CC(C)(C)O
Barrier: 82.2 ± 0.5 kcal/mol

Reactant: C[SiH2]C(C)(C)CO
Product: C=O.C[SiH2]C(C)C
Barrier: 87.7 ± 0.5 kcal/mol

Reactant: C[SiH2]C(C)(C)CO
Product: CC(CO)[SiH](C)C
Barrier: 98.8 ± 2.1 kcal/mol


Reactant: CN1C=C(NO)CO1
Product: CN1OCC(=N)C1O
Barrier: 28.7 ± 0.6 kcal/mol

Reactant: CN1C=C(NO)CO1
Product: C/N=C/C1(NO)CO1
Barrier: 35.0 ± 2.1 kcal/mol

Reactant: CN1C=C(NO)CO1
Product: CN1C/C(=[NH+]\[O-])CO1
Barrier: 35.3 ± 0.6 kcal/mol

Reactant: CN1C=C(NO)CO1
Product: C/N=C\C(C[O-])=[NH+]\O
Barrier: 37.8 ± 0.6 kcal/mol

Reactant: CN1C=C(NO)CO1
Product: C/N=C\C1(NO)CO1
Barrier: 38.7 ± 0.6 kcal/mol


Reactant: C1=NC=NCN1
Product: C=N/C=N\C=N
Barrier: 30.3 ± 0.4 kcal/mol

Reactant: C1=NC=NCN1
Product: C1=N[C@@H]2N[C@@H]2N1
Barrier: 56.2 ± 0.5 kcal/mol

Reactant: C1=NC=NCN1
Product: C1=N[CH-][NH+]=CN1
Barrier: 76.0 ± 0.4 kcal/mol

Reactant: C1=NC=NCN1
Product: C1=NCN2CN12
Barrier: 76.2 ± 0.4 kcal/mol

Reactant: C1=NC=NCN1
Product: [C-]#[N+]CNC=N
Barrier: 78.1 ± 0.4 kcal/mol


Reactant: CC/C(O)=N\CN
Product: CCC(=O)NCN
Barrier: 33.0 ± 0.5 kcal/mol

Reactant: CC/C(O)=N\CN
Product: C=N/C(O)=C/C.N
Barrier: 45.5 ± 0.5 kcal/mol

Reactant: CC/C(O)=N\CN
Product: C.C=C(O)/N=C/N
Barrier: 83.6 ± 0.5 kcal/mol

Reactant: CC/C(O)=N\CN
Product: CC.NCN=C=O
Barrier: 85.5 ± 0.5 kcal/mol


Reactant: C=C1CCO[C@@H](C)[C@@H]1Br
Product: Br.C=C1C=C(C)OCC1
Barrier: 51.5 ± 0.6 kcal/mol

Reactant: C=C1CCO[C@@H](C)[C@@H]1Br
Product: C=CC(Br)C(=C)CCO
Barrier: 73.0 ± 0.6 kcal/mol

Reactant: C=C1CCO[C@@H](C)[C@@H]1Br
Product: C=C(CCO)/C(Br)=C/C
Barrier: 75.9 ± 0.7 kcal/mol

Reactant: C=C1CCO[C@@H](C)[C@@H]1Br
Product: CC(Br)/C=C1\CCOC1
Barrier: 88.4 ± 2.1 kcal/mol

Reactant: C=C1CCO[C@@H](C)[C@@H]1Br
Product: C=C(CC=O)C(Br)CC
Barrier: 89.2 ± 2.1 kcal/mol

Reactant: C=C1CCO[C@@H](C)[C@@H]1Br
Product: C=C(CC)C(Br)C(C)=O
Barrier: 96.2 ± 2.1 kcal/mol


Reactant: C[C@@H]1S[C@@]1(CO)CP
Product: CC(S)/C(=C\P)CO
Barrier: 58.4 ± 0.6 kcal/mol

Reactant: C[C@@H]1S[C@@]1(CO)CP
Product: C=C(CO)C(C)SP
Barrier: 59.4 ± 0.6 kcal/mol

Reactant: C[C@@H]1S[C@@]1(CO)CP
Product: C=CC(S)(CO)CP
Barrier: 59.9 ± 0.6 kcal/mol

Reactant: C[C@@H]1S[C@@]1(CO)CP
Product: C/C(S)=C(\CO)CP
Barrier: 60.3 ± 2.1 kcal/mol

Reactant: C[C@@H]1S[C@@]1(CO)CP
Product: C[C@H]1C[C@]1(CO)SP
Barrier: 64.9 ± 2.1 kcal/mol

Reactant: C[C@@H]1S[C@@]1(CO)CP
Product: C=C(CP)C(C)SO
Barrier: 72.5 ± 2.1 kcal/mol


Reactant: C=CN(O)/C(=C\OCC)CO
Product: CCO/C=C1/COC(C)N1O
Barrier: 45.6 ± 0.8 kcal/mol

Reactant: C=CN(O)/C(=C\OCC)CO
Product: C=C.C=CN(O)/C(=C\O)CO
Barrier: 68.3 ± 0.8 kcal/mol

Reactant: C=CN(O)/C(=C\OCC)CO
Product: C#C.CCOC/C(CO)=N\O
Barrier: 73.0 ± 0.8 kcal/mol